Isomers by computed energy, eV (gas phase, no zero-point energy; best shapes found; machine-learned potential, ±0.03 eV)

COCOC(=[NH2+])COC < C[NH2+]C1(COC)OCO1 < CO/C=C(/N)OC[OH+]C
0.00, 0.88, 1.56

CC[C@]1(NC)OC[C@@H](Br)O1 < CCN(C)[C@@H]1OC[C@@H](Br)O1 < C=N[C@@H](CC)O[C@H](Br)CO < CC[C@H]1O[C@H](Br)CON1C < CCC(O)N(C)O/C=C/Br
0.00, 0.40, 0.73, 1.69, 2.22

C[C@H]1[C@H]2S[C@@]2(S)CN1C < C/C=C\S/C(S)=C/NC < C=C[C@H]1S[C@@]1(S)CNC < C=CC(S)C(=S)CNC < C=CC([S-])C(=[SH+])CNC
0.00, 0.46, 0.67, 0.73, 2.64

C[C@@H]1[SiH2]N2CS[C@@H]1S2 < C[C@H]([SiH3])[C@@H]1SC=NS1 < C/C([SiH3])=C\S/C=N\S < CC([SiH3])C1=[S+]C[N-]S1 < [C-]#[N+]S[C@@H](S)[C@H](C)[SiH3] < CC([SiH3])/C=[S+]\N=C/[S-]
0.00, 0.80, 1.71, 1.97, 2.11, 2.12

CC1=C(Br)C(O)SC1 < CC1(O)CSC=C1Br < C/C(CS)=C(\Br)C=O < C[C@H]1CS[C@@H]2O[C@]12Br < C=C(C)[C@]1(Br)S[C@@H]1O
0.00, 0.01, 0.47, 0.78, 0.80

CC(O)(O)/C(=C\C=O)CCl < CC(=O)C(O)(/C=C\O)CCl < C[C@]1(O)O[C@]1(/C=C\O)CCl
0.00, 0.07, 0.45